Isomers by computed energy, kJ/mol (electronic energies, gas phase; best shapes found; from a machine-learned potential)

| isomer | energy |
|---|---|
| BrCC1=CCCO1 | 0 |
| O=C(CBr)C1CC1 | 11 ± 2 |
| O/C(=C/Br)C1CC1 | 67 ± 2 |
| OC(CBr)=C1CC1 | 103 ± 2 |

| isomer | energy |
|---|---|
| C=NCC(=C)S | 0 |
| CC(=S)C1CN1 | 2 ± 2 |
| C=C(S)C1CN1 | 28 ± 2 |
| C=[NH+][CH-]C(=C)S | 100 ± 2 |

| isomer | energy |
|---|---|
| CC(=O)OC/C(C(=O)O)=C(/[O-])O | 0 |
| CC(=O)OC/C(C(=O)O)=C(\[O-])O | 23 ± 2 |
| CC(=O)OCC(C(=O)[O-])C(=O)O | 26 ± 2 |
| CC(=O)OC/C=C(\[O-])OC(=O)O | 113 ± 2 |

| isomer | energy |
|---|---|
| C[C@H]1C(=S)NC[C@H]1C | 0 |
| C[C@H]1C(S)=NC[C@H]1C | 48 ± 2 |
| CC1=C(S)NCC1C | 77 ± 2 |
| C=C(C)C(C)C(=N)S | 105 ± 2 |
| CC1=C([S-])[NH2+]CC1C | 130 ± 2 |
| C[C@@H](C=S)[C@H](C)C=N | 130 ± 2 |
| C=CCN/C(S)=C/C | 164 ± 2 |

| isomer | energy |
|---|---|
| NC(=O)[C@]1(F)CC[C@H](O)O1 | 0 |
| CCC(F)(OC=O)C(N)=O | 6 ± 3 |
| CC[C@]1(F)O[C@H](O)NC1=O | 19 ± 3 |
| CCC(F)(OC=O)C(=N)O | 67 ± 3 |
| CC[C@]1(F)O[C@@H](O)OC1=N | 69 ± 3 |

| isomer | energy |
|---|---|
| O=C1C=CC(Cl)C1=O | 0 |
| O=C1C=CC(Cl)=C1O | 19 ± 2 |
| O=C1C(O)=CC=C1Cl | 25 ± 2 |
| O=C=C/C=C(/Cl)C=O | 65 ± 2 |
| O=C1C(O)=C=CC1Cl | 241 ± 2 |

| isomer | energy |
|---|---|
| CP(C)C(CCC(=O)O)C(=O)[O-] | 0 |
| CP(C)/C(CCC(=O)O)=C(/[O-])O | 24 ± 4 |
| CP(C)C(C/C=C(/[O-])O)C(=O)O | 72 ± 4 |

| isomer | energy |
|---|---|
| O=C([O-])CCc1ccc(F)cc1 | 0 |
| [O-]/C(O)=C\Cc1ccc(F)cc1 | 92 ± 4 |
| C=C([O-])OCc1ccc(F)cc1 | 150 ± 4 |
| C=C([O-])OC1C=C(F)C=CC1=C | 270 ± 4 |

| isomer | energy |
|---|---|
| C=CN(CO)[SiH](C)O | 0 |
| C/C=[N+](/CO)[SiH](C)[O-] | 72 ± 2 |
| C=CN(CO)[SiH2]OC | 111 ± 2 |
| C[SiH2]OC1CN1CO | 205 ± 2 |
| C=CN(CO)O[SiH2]C | 286 ± 2 |

| isomer | energy |
|---|---|
| C=C1OCC=CC/C1=C(\C)Br | 0 |
| C[C@@]1(Br)CC2=C1C[C@@H]1C[C@@H]1O2 | 25 ± 3 |
| C=C1O[C@H]2C[C@H]2C/C1=C(\C)Br | 28 ± 3 |
| CC(=O)/C(CC1C=C1)=C(/C)Br | 121 ± 3 |
| C=C(O)/C(CC1C=C1)=C(/C)Br | 169 ± 3 |